Calculated reactions, lowest barriers found (gas phase, no zero-point energy; reactants and products apart; from a machine-learned potential)

{"reactant": "[N-]=[N+]=NC(=O)/C=C/CO", "reactions_kcal_mol": [{"product": "OC/C=C/c1nnno1", "barrier": 20.7, "reaction_energy": 13.0, "error": 0.6, "type": "ring closure (ring of 5)"}, {"product": "N#N.O=C=N/C=C/CO", "barrier": 32.1, "reaction_energy": -53.1, "error": 0.6, "type": "loss of nitrogen"}, {"product": "O=C=C=CCO.[N-]=[N+]=N", "barrier": 64.9, "reaction_energy": 48.4, "error": 0.6}]}

---

{"reactant": "CC(=S)P(C)C.CNC1CCP1", "reactions_kcal_mol": [{"product": "CN[C@@H]1CCP1S[C@@H](C)P(C)C", "barrier": 31.1, "reaction_energy": -33.1, "error": 0.9, "type": "addition"}, {"product": "CNC(P)CCCC(=S)P(C)C", "barrier": 76.2, "reaction_energy": -16.1, "error": 2.2}]}